Calculated barriers (electronic energies, gas phase; relative to separate molecules; from a machine-learned potential, ±0.6 kcal/mol)

**FC1[BH2-][OH+]1.OCC1=CNC1**

| product | barrier (kcal/mol) |
|---|---|
| FC1BO1.OCC1CNC1 | 11.7 |

---

**CC1=CC=COC1(C)Cl**

| product | barrier (kcal/mol) |
|---|---|
| CC1=C(C)OC(Cl)C=C1 | 19.3 |
| CC1=C(C)C(Cl)C=CO1 | 21.0 |
| C/C(Cl)=C(C)/C=C\C=O | 34.7 |
| C[C@]12C=CCO[C@@]1(Cl)C2 | 69.9 |
| C=C(Cl)/C(C)=C\CC=O | 71.6 |
| CC1=C(Cl)OC(C)C=C1 | 72.1 |
| C=C1C=CCOC1(C)Cl | 74.6 |